Computed reactions and their energies (electronic energies, gas phase; ±0.5 kcal/mol)

Reactions of C/C=N\C(S)=C/O

| product | reaction energy (kcal/mol) | kind |
|---|---|---|
| C/C=[NH+]\C([S-])=C/O | 20.1 | [1,3] hydrogen shift |
| CC/N=C(/S)C=O | -2.4 | [1,5] hydrogen shift |